Calculated barriers (electronic energies, gas phase; closed-shell steps only)

{
  "reactant": "CC(C)=C1CCN=CN1N",
  "reactions_kcal_mol": [
    {
      "product": "C=C(C)C1=NC=NCC1.N",
      "barrier": 50.4,
      "error": 2.1,
      "type": "loss of ammonia"
    },
    {
      "product": "CC(C)=CCC/N=C\\N=N",
      "barrier": 84.4,
      "error": 2.1
    }
  ]
}
{
  "reactant": "CC1=NOC1(C)F",
  "reactions_kcal_mol": [
    {
      "product": "C/C(F)=C(/C)N=O",
      "barrier": 36.5,
      "error": 0.5,
      "type": "ring opening"
    },
    {
      "product": "CC#N.CC(=O)F",
      "barrier": 39.6,
      "error": 2.1,
      "type": "retro-[2+2] cycloaddition"
    },
    {
      "product": "C/C(F)=C(\\C)N=O",
      "barrier": 47.0,
      "error": 0.6,
      "type": "ring opening"
    },
    {
      "product": "C=C1ON=C1C.F",
      "barrier": 63.5,
      "error": 0.5,
      "type": "loss of hydrogen fluoride"
    },
    {
      "product": "C=C=N.CC(=O)F",
      "barrier": 69.3,
      "error": 0.5
    }
  ]
}
{
  "reactant": "CC(C)OCCF",
  "reactions_kcal_mol": [
    {
      "product": "C=COC(C)C.F",
      "barrier": 64.5,
      "error": 0.5,
      "type": "loss of hydrogen fluoride"
    },
    {
      "product": "C=CC.OCCF",
      "barrier": 66.9,
      "error": 0.5,
      "type": "loss of propene"
    },
    {
      "product": "C=CF.CC(C)O",
      "barrier": 74.4,
      "error": 0.5
    },
    {
      "product": "CC1(C)CCO1.F",
      "barrier": 87.4,
      "error": 0.5,
      "type": "loss of hydrogen fluoride"
    },
    {
      "product": "CCC.O=CCF",
      "barrier": 91.1,
      "error": 2.1
    },
    {
      "product": "CC1CCCO1.F",
      "barrier": 91.2,
      "error": 0.5,
      "type": "loss of hydrogen fluoride"
    }
  ]
}
{
  "reactant": "NC/C=C1/CCCC(=S)C1",
  "reactions_kcal_mol": [
    {
      "product": "[NH3+]C/C=C1\\C=C([S-])CCC1",
      "barrier": 31.0,
      "error": 0.7,
      "type": "[1,5] hydrogen shift"
    },
    {
      "product": "C=C(CCN)CCC=C=S",
      "barrier": 63.0,
      "error": 2.1
    },
    {
      "product": "C=C/C(=C/CN)CC(=C)S",
      "barrier": 66.8,
      "error": 0.7
    }
  ]
}
{
  "reactant": "C=C=C(CBr)C1CC1",
  "reactions_kcal_mol": [
    {
      "product": "Br.C#CC(=C)C1CC1",
      "barrier": 44.9,
      "error": 0.6,
      "type": "loss of hydrogen bromide"
    },
    {
      "product": "C=C/C=C(\\C=C)CBr",
      "barrier": 55.0,
      "error": 2.1
    },
    {
      "product": "C#C/C(=C\\CC)CBr",
      "barrier": 59.3,
      "error": 2.1
    },
    {
      "product": "C=CCCC#CCBr",
      "barrier": 62.7,
      "error": 0.6
    },
    {
      "product": "C=C=C(CBr)CC=C",
      "barrier": 63.5,
      "error": 2.1
    },
    {
      "product": "C1=CC1.CC#CCBr",
      "barrier": 73.4,
      "error": 0.6
    }
  ]
}
{
  "reactant": "C=C1[C@H]2N=C2[C@@H](C)N1C",
  "reactions_kcal_mol": [
    {
      "product": "C=C1C=N[C]C(C)N1C",
      "barrier": 24.1,
      "error": 0.6,
      "type": "ring opening"
    }
  ]
}